Computed reactions, easiest found (gas phase, electronic energies; reactants and products apart; closed-shell steps only)

# C=C(C)C(=O)/C(N)=C\O
- C=C(C)/C(O)=C(\N)C=O: barrier 17 ± 3 kJ/mol; energy change -2 ± 3 kJ/mol  ([1,5] hydrogen shift)
- CC1=C([O-])C(=[NH2+])C(O)C1: barrier 175 ± 3 kJ/mol; energy change 10 ± 3 kJ/mol  (ring closure (ring of 5))
- CC(C)=C(O)C(=N)C=O: barrier 261 ± 9 kJ/mol; energy change 13 ± 3 kJ/mol

---

# C[C@H]1C[C@H](Br)N(C)[C@@H]1N
- CN[C@@H](Br)C[C@H](C)C=N: barrier 278 ± 3 kJ/mol; energy change 63 ± 3 kJ/mol
- CC1=CN(C)C(Br)C1.N: barrier 318 ± 3 kJ/mol; energy change 74 ± 3 kJ/mol  (loss of ammonia)
- CC1C[C-](Br)[NH+](C)C1N: barrier 352 ± 3 kJ/mol; energy change 238 ± 3 kJ/mol  ([1,2] hydrogen shift)
- CCCC(Br)N(C)C=N: barrier 432 ± 3 kJ/mol; energy change 42 ± 3 kJ/mol

---

# CNC(C)(C#N)N(C)O
- CNC(C)(C#N)[NH+](C)[O-]: barrier 242 ± 3 kJ/mol; energy change 62 ± 3 kJ/mol
- C=NO.CNC(C)=C=N: barrier 248 ± 3 kJ/mol; energy change 159 ± 3 kJ/mol
- C=N.CC(=C=N)N(C)O: barrier 278 ± 3 kJ/mol; energy change 189 ± 3 kJ/mol
- C=NC(C)(C#N)NC.O: barrier 281 ± 3 kJ/mol; energy change -95 ± 3 kJ/mol  (loss of water)
- C=C(C#N)N(C)O.CN: barrier 300 ± 3 kJ/mol; energy change 84 ± 3 kJ/mol  (loss of methylamine)

---

# CC(Cl)CCP.CC1=CNSC1
- C[C@H](Cl)CCP[C@]1(C)CNSC1: barrier 206 ± 9 kJ/mol; energy change -96 ± 4 kJ/mol  (addition)
- C[C@H](Cl)CC[C@H]1NSC[C@@]1(C)P: barrier 292 ± 9 kJ/mol; energy change -88 ± 4 kJ/mol
- C[C@H]1CSN[C@@H]1[C@H](CP)[C@H](C)Cl: barrier 389 ± 4 kJ/mol; energy change -92 ± 4 kJ/mol  (addition)

---

# ClC1C=C[C]O1
- O=C=C/C=C/Cl: barrier 48 ± 2 kJ/mol; energy change -170 ± 2 kJ/mol  (ring opening)
- Clc1ccco1: barrier 232 ± 9 kJ/mol; energy change -229 ± 2 kJ/mol  ([1,4] shift of a group)

---

# C[C@]1(F)[C@@H]2C=N[C@@]21C
- CC1=NC=CC1(C)F: barrier 114 ± 9 kJ/mol; energy change -179 ± 2 kJ/mol  (ring opening)
- C[C@@]1(F)N2C=C[C@]21C: barrier 118 ± 3 kJ/mol; energy change 16 ± 2 kJ/mol  ([1,3] shift of a group)
- C=C(F)C1(C)C=CN1: barrier 198 ± 3 kJ/mol; energy change -37 ± 2 kJ/mol
- C=C(F)C1CN=C1C: barrier 218 ± 2 kJ/mol; energy change -86 ± 2 kJ/mol
- CC1=NC/C1=C(\C)F: barrier 252 ± 9 kJ/mol; energy change -94 ± 2 kJ/mol
- C=C1[C@@H]2C=N[C@]12C.F: barrier 288 ± 2 kJ/mol; energy change 106 ± 2 kJ/mol  (loss of hydrogen fluoride)

---

# C=CCN=N.O=C1CSNS1
- N=N/C=C/CC1(O)CSNS1: barrier 176 ± 3 kJ/mol; energy change -27 ± 3 kJ/mol  (addition)
- C=C/C=N\NC1(O)CSNS1: barrier 187 ± 3 kJ/mol; energy change -55 ± 3 kJ/mol  (addition)
- CC(CN=N)N1SCC(=O)S1: barrier 206 ± 3 kJ/mol; energy change -96 ± 3 kJ/mol  (addition)
- N=NCCCN1SCC(=O)S1: barrier 246 ± 3 kJ/mol; energy change -87 ± 3 kJ/mol  (addition)

---

# C=C[C@H]1N[C@H](C)N(C)[C@H]1N
- C/C=C\NC(C)N(C)C=N: barrier 159 ± 3 kJ/mol; energy change -11 ± 3 kJ/mol
- C=C[C@H](C=N)N[C@H](C)NC: barrier 228 ± 3 kJ/mol; energy change 48 ± 3 kJ/mol
- C=[C-][C@H]1[NH2+][C@H](C)N(C)[C@H]1N: barrier 283 ± 3 kJ/mol; energy change 253 ± 3 kJ/mol  ([1,3] hydrogen shift)
- C=C[C@H]([C]N)N[C@H](C)NC: barrier 286 ± 3 kJ/mol; energy change 180 ± 3 kJ/mol

---

# ClC1=CCNN1.NC1=CC1(O)O
- N[C@H]1[C@H]([C@H]2CNN=C2Cl)C1(O)O: barrier 112 ± 4 kJ/mol; energy change -221 ± 4 kJ/mol  (addition)
- N[C@H]1[C@H]([C@@H]2CNN=C2Cl)C1(O)O: barrier 120 ± 4 kJ/mol; energy change -227 ± 4 kJ/mol  (addition)
- ClC1=NNCC1.N=C1CC1(O)O: barrier 174 ± 4 kJ/mol; energy change -72 ± 4 kJ/mol

---

# C[C@H]1CCC[C@@]1(F)C#N
- CC1CCC=C1C#N.F: barrier 251 ± 3 kJ/mol; energy change 31 ± 3 kJ/mol  (loss of hydrogen fluoride)
- CC1=C(C#N)CCC1.F: barrier 267 ± 3 kJ/mol; energy change 16 ± 3 kJ/mol  (loss of hydrogen fluoride)
- C=CCCCC(F)=C=N: barrier 293 ± 3 kJ/mol; energy change 217 ± 3 kJ/mol
- C/C=C/CCC(F)=C=N: barrier 375 ± 3 kJ/mol; energy change 208 ± 3 kJ/mol
- F[C@]12[C]NC[C@H]1CCC2: barrier 376 ± 3 kJ/mol; energy change 150 ± 3 kJ/mol
- C=CCC(C)C(F)=C=N: barrier 383 ± 3 kJ/mol; energy change 211 ± 3 kJ/mol
- C[C@H]1[C@@H]2CC[C@@]1(F)[C]N2: barrier 388 ± 3 kJ/mol; energy change 172 ± 3 kJ/mol
- C[C@H]1CC[C@H]2C(=N)[C@@]12F: barrier 467 ± 3 kJ/mol; energy change 157 ± 3 kJ/mol

---

# CCOC#CCCOC=S
- C=C.O=C=CCCOC=S: barrier 141 ± 3 kJ/mol; energy change -42 ± 3 kJ/mol  (loss of ethylene)
- CCOC1=C=CCOC1S: barrier 197 ± 3 kJ/mol; energy change 30 ± 3 kJ/mol
- C=CC#COCC.O=CS: barrier 200 ± 3 kJ/mol; energy change 53 ± 3 kJ/mol

---

# C[C@H]1C(=O)C[C@@]1(C)Br
- Br.CC1=CC(=O)C1C: barrier 212 ± 2 kJ/mol; energy change 81 ± 2 kJ/mol  (loss of hydrogen bromide)
- C/C=C(/C)Br.C=C=O: barrier 214 ± 3 kJ/mol; energy change 103 ± 2 kJ/mol  (retro-[2+2] cycloaddition)
- C=C(Br)C/C(O)=C\C: barrier 239 ± 2 kJ/mol; energy change 50 ± 2 kJ/mol
- C[C@@]1(Br)C[C@@]1(C)C=O: barrier 317 ± 3 kJ/mol; energy change 38 ± 2 kJ/mol
- CC1=C(O)CC1(C)Br: barrier 321 ± 2 kJ/mol; energy change 38 ± 2 kJ/mol
- C[C@H]1C(O)=C[C@@]1(C)Br: barrier 332 ± 2 kJ/mol; energy change 51 ± 2 kJ/mol